Calculated reactions (gas phase, no zero-point energy; relative to separate molecules; from a machine-learned potential, ±0.9 kcal/mol)

reaction, barrier (kcal/mol)
C=C1CC1(C)C.CCSC(C)S>>CCS[C@H](C)S[C@@]1(C)CC1(C)C  43